[1,4] hydrogen shift, calculated barrier (gas phase, no zero-point energy; closed-shell steps only; from a machine-learned potential)

(barrier; kcal/mol)
- CN1C[Si@H](S)[C@](O)(Cl)C1=N → C[NH+]1C[SiH]([S-])C(O)(Cl)C1=N: 26.7 ± 0.7
- CN=C=CN → CN[C]C=N: 42.3 ± 0.3
- NCC(=O)CN=S → N/C=C(/[O-])C[NH+]=S: 34.8 ± 2.1
- C[C@H]1N=CC[C@]1(F)CN=O → C[C@H]1[NH+]=CC[C@]1(F)/C=N/[O-]: 74.2 ± 2.1
- CN1C=CC[SiH2]1 → C=[N+]1[CH-]CC[SiH2]1: 81.9 ± 0.4
- CC(C)(/C=C/SN)CO → CC(C)(CO)CC=S=N: 76.6 ± 0.7
- C=C(CCC)/C(=C\Cl)SC → C=[S+][C-](CCl)C(=C)CCC: 79.8 ± 2.1
- O=C=C(O)N(C=O)CSS → O=C[N+](=C\SS)/C(O)=C/[O-]: 37.4 ± 0.7
- CC1=C/C(=C\Cl)NS1 → CC1=S=N/C(=C/Cl)C1: 64.4 ± 0.6
- C/C=C\C(=C\O)OCCl → C/C=C\[C-](CO)/[O+]=C/Cl: 77.4 ± 2.1
- C=NC(=C=N)OC → C=N[C-](C=N)[O+]=C: 41.8 ± 0.5
- CCSC1=CCCC1C → C/C=[S+]\[C-]1CCCC1C: 59.1 ± 0.7